Lowest calculated barriers found (gas phase, electronic energies; relative to the pair in contact; closed-shell steps only)

N.c1ccc(-c2cccs2)[nH+]c1

| product | barrier (kcal/mol) | reaction energy (kcal/mol) | kind |
|---|---|---|---|
| N[C@@H]1C=C[C@@H](c2cccs2)[NH+]=C1 | 70.9 ± 0.9 | 41.2 ± 0.8 | addition |


F.N#CC1=[C-]C1

| product | barrier (kcal/mol) | reaction energy (kcal/mol) | kind |
|---|---|---|---|
| N#C[C-]1CC1F | 13.2 ± 0.4 | -5.9 ± 0.4 | addition |
| N#C/[C-]=C/CF | 27.0 ± 0.4 | -13.0 ± 0.4 |  |